Easiest reactions found, calculated (gas phase, electronic energies; products apart; from a machine-learned potential)

# SCC(Cl)/N=N/S
  S=NNC(Cl)CS   Ea = 31.4 ± 0.5 kcal/mol; reaction energy 0.6 ± 0.5 kcal/mol  ([1,3] hydrogen shift)
  [S-]CC(Cl)/[NH+]=N/S   Ea = 39.7 ± 0.5 kcal/mol; reaction energy 38.0 ± 0.5 kcal/mol  ([1,4] hydrogen shift)
  SC/C(Cl)=N\NS   Ea = 66.9 ± 0.5 kcal/mol; reaction energy 5.0 ± 0.5 kcal/mol  ([1,3] hydrogen shift)

* * *

# CC1=NN1C
  C=NC(C)=N   Ea = 32.0 ± 2.0 kcal/mol; reaction energy -45.1 ± 0.3 kcal/mol
  CN=C=NC   Ea = 34.0 ± 2.0 kcal/mol; reaction energy -39.5 ± 0.3 kcal/mol
  C=N.CC#N   Ea = 46.5 ± 2.0 kcal/mol; reaction energy -38.3 ± 0.4 kcal/mol
  CN1CC1=N   Ea = 58.1 ± 2.0 kcal/mol; reaction energy -17.7 ± 0.4 kcal/mol